[R]C=CC=C with vinyl alcohol (addition): calculated barriers for 5 substituents R (electronic energies, gas phase; relative to separate molecules; lowest routes found; from a machine-learned potential, ±0.5 kcal/mol)

R = carboxy: C=C/C=C/C(=O)O.C=CO → CC(/C=C/C(=O)O)CC=O

barrier, kcal/mol
C=C/C=C/c1ccncc1.C=CO → CC(/C=C/c1ccncc1)CC=O: 29
C=C/C=C/O.C=CO → CC(/C=C/O)CC=O: 29
C=C/C=C/CCl.C=CO → CC(/C=C/CCl)CC=O: 30
C=C/C=C/C(=O)O.C=CO → CC(/C=C/C(=O)O)CC=O: 30
C=CC=C.C=CO → C=CC(C)CC=O: 29